Calculated reactions, lowest barriers found (electronic energies, gas phase; reactants and products apart; closed-shell steps only; machine-learned potential, ±3 kJ/mol)

reaction, barrier, reaction energy (kJ/mol)
C[Si](C)(C)C1C=CCC1.NN>>C.C[Si](C)(NN)C1C=CCC1  229  -60
C[Si](C)(C)C1C=CCC1.NN>>C[Si](C)(C)[C@H]1CCC[C@@H]1NN  241  -76
CC(=O)NC1C=CCC1.[N-]=[N+]=N>>CC(=O)N[C@H]1CC[C@H]2N=NN[C@H]21  75  -117
CC(=O)NC1C=CCC1.[N-]=[N+]=N>>C[C@](O)(N=[N+]=[N-])N[C@H]1C=CCC1  76  21
CC(=O)NC1C=CCC1.[N-]=[N+]=N>>CC(=O)N[C@H]1CC[C@@H](N=[N+]=[N-])C1  91  -80
CC(=O)NC1C=CCC1.[N-]=[N+]=N>>CC(=O)N[C@H]1CC[C@H]2N[C@H]21.N#N  152  -238
COCC1C=CCC1.[N-]=[N+]=N>>COC[C@H]1CC[C@@H]2N=NN[C@H]12  81  -115
COCC1C=CCC1.[N-]=[N+]=N>>COC[C@H]1CC[C@@H]2NN=N[C@H]12  81  -112
COCC1C=CCC1.[N-]=[N+]=N>>COC[C@H]1CC[C@H](N=[N+]=[N-])C1  98  -81
COCC1C=CCC1.[N-]=[N+]=N>>COC[C@H]1CC[C@@H](N=[N+]=[N-])C1  99  -78
COCC1C=CCC1.[N-]=[N+]=N>>COC[C@H]1CCC[C@H]1N=[N+]=[N-]  103  -83
COCC1C=CCC1.[N-]=[N+]=N>>COC[C@H]1CC[C@@H]2N[C@H]12.N#N  161  -235
COCC1C=CCC1.[N-]=[N+]=N>>COC[C@H]1CC[C@H]2[C@@H]1N2N=N  199  32
[N-]=[N+]=N.[SiH3]C1C=CCC1>>[SiH3][C@H]1CC[C@H]2NN=N[C@@H]12  84  -114
[N-]=[N+]=N.[SiH3]C1C=CCC1>>[N-]=[N+]=N[C@H]1CC[C@H]([SiH3])C1  98  -75
[N-]=[N+]=N.[SiH3]C1C=CCC1>>[SiH3][C@H]1CC[C@@H]2N=NN[C@H]12  99  -108
[N-]=[N+]=N.[SiH3]C1C=CCC1>>N#N.N[SiH2]C1C=CCC1  170  -390
[N-]=[N+]=N.[SiH3]C1C=CCC1>>N=[N+]([NH-])C1C=C([SiH3])CC1  185  17
Br.C#CC1C=CCC1>>C#C[C@H]1CC[C@H](Br)C1  123  -88
Br.C#CC1C=CCC1>>C#C[C@H]1CCC[C@@H]1Br  129  -87
Br.C#CC1C=CCC1>>C=C(Br)C1C=CCC1  134  -140
Br.C#CC1C=CCC1>>C#C[C@H]1CCC[C@H]1Br  137  -83
Br.C#CC1C=CCC1>>Br/C=C/C1C=CCC1  169  -131
Br.FC(F)C1C=CCC1>>FC(F)[C@H]1CC[C@H](Br)C1  127  -88
Br.FC(F)C1C=CCC1>>FC(F)[C@H]1CCC[C@@H]1Br  143  -82
Br.FC(F)C1C=CCC1>>CCC(/C=C\Br)C(F)F  309  -7